Loss of ketene, calculated reaction energy and barrier (electronic energies, gas phase; products apart, ions in contact; closed-shell steps only)

(reaction energy, barrier; eV)
C#COC(O)(CN)OC>>C=C=O.COC(=O)CN  -1.52 ± 0.03  0.46 ± 0.03
CC(=O)C(C)(F)C1=CCCC1>>C=C=O.CC(F)C1=CCCC1  1.30 ± 0.03  4.17 ± 0.03
CNN(COC)C(C)=O>>C=C=O.CNNCOC  1.88 ± 0.03  3.29 ± 0.03
CC(=O)Oc1cccc([N+]#N)c1>>C=C=O.N#[N+]C1=CC(=O)CC=C1  2.52 ± 0.04  3.14 ± 0.04
C=C(O)C(=O)C(=C)NCN>>C=C(C=O)NCN.C=C=O  0.88 ± 0.03  4.46 ± 0.03
CC(=O)C(C)(F)C1=CCCC1>>C=C=O.CC(F)=C1CCCC1  1.28 ± 0.03  3.15 ± 0.03
C=C(O)ON(C)C>>C=C=O.CN(C)O  0.65 ± 0.02  2.42 ± 0.02
C=C(O)C(=C)/C(C)=N/C>>C=C=C(C)NC.C=C=O  1.65 ± 0.03  1.90 ± 0.03
CC(C)C(=O)C=C=O>>C=C=O.CC(C)=C=O  1.49 ± 0.01  3.40 ± 0.01